Calculated reactions (electronic energies, gas phase; closed-shell steps only; from a machine-learned potential)

reaction, barrier (kcal/mol)
CC[Si@]1(C)CCC=C[C@@H]1C >> C.CC[Si]1(C)C=CC=CC1  77 ± 1
CC[Si@]1(C)CCC=C[C@@H]1C >> C=C/C=C(/C)[Si](C)(C)CC  91 ± 2
CSC(=O)C#CCCN >> C=C=CC(=O)SC.C=N  49 ± 1
CSC(=O)C#CCCN >> C=S.NCCC=C=C=O  51 ± 1
CSC(=O)C#CCCN >> C=CC#CC(=O)SC.N  57 ± 1
CSC(=O)C#CCCN >> CSC(O)=C=C=CCN  62 ± 1
CSC(=O)C#CCCN >> CS.NCC=C=C=C=O  67 ± 1
CSC(=O)C#CCCN >> CSC(=O)/C=C1\CCN1  70 ± 1
CSC(=O)C#CCCN >> CSC(O)=C=C1CC1N  80 ± 1
C=C(C)[C@H](O)[C@@H](O)C(=C)S >> C[C@@H]1CCC(=S)[C@H](O)[C@H]1O  39 ± 1
C=C(C)[C@H](O)[C@@H](O)C(=C)S >> CC1(C)CC(=S)[C@H](O)[C@H]1O  39 ± 1
C=C(C)[C@H](O)[C@@H](O)C(=C)S >> C=C1SC(C)(C)[C@H](O)[C@H]1O  42 ± 2
C=C(C)[C@H](O)[C@@H](O)C(=C)S >> C=C(C)[C@H](O)[C@@H](O)C(C)=S  58 ± 1
C=C(C)[C@H](O)[C@@H](O)C(=C)S >> C=C(S)[C@@H]1OC(C)(C)[C@@H]1O  63 ± 1
C=C(C)[C@H](O)[C@@H](O)C(=C)S >> C=C(C)[C@H](O)[C@@](C)(S)C=O  66 ± 1
C=C(C)[C@H](O)[C@@H](O)C(=C)S >> C=C(S)[C@@H]1OC[C@H](C)[C@@H]1O  81 ± 1
NN(/C=C/CSS[SiH3])CS >> N/[N+](=C/CCSS[SiH3])C[S-]  27 ± 1
NN(/C=C/CSS[SiH3])CS >> N/[N+](=C\CCSS[SiH3])C[S-]  41 ± 1
NN(/C=C/CSS[SiH3])CS >> C=S.NN/C=C/CSS[SiH3]  85 ± 1
C#CO/C(=C\S)OCC >> C=C=[O+]/C(=C\[S-])OCC  29 ± 1
C#CO/C(=C\S)OCC >> C#COC(=O)CS.C=C  36 ± 1
C#CO/C(=C\S)OCC >> CCO/C(C=C=O)=C/S  57 ± 1
CC(C)(C)[OH+]CC=O >> COC/C=[O+]\C(C)C  129 ± 1